Calculated reactions (gas phase, electronic energies; products apart)

CC/C=C\[C:1](CC)([OH:2])[OH:3] → CC/C=C\[C:1](CC)=[O:3].[OH2:2] (loss of water): broken C1–O2, O3–H4; formed O2–H4; ΔE 4.1 ± 0.4 kcal/mol, barrier 43.9 ± 0.4 kcal/mol

CC/C=C\[C:1](O)([OH:2])[CH2:3]C → CC/C=C\[C:1](O)=[O:2].C[CH3:3] (loss of ethane): broken C1–C3, O2–H4; formed C3–H4; ΔE -4.7 ± 0.4 kcal/mol, barrier 80.5 ± 0.4 kcal/mol

C[S:1][CH:2](C[SiH2]CN)/C(Cl)=C\[NH2:3] → C[SH:1].NC[SiH2]C/[CH:2]=C(\Cl)C=[NH:3] (loss of methanethiol): broken S1–C2, N3–H4; formed S1–H4; ΔE 16.5 ± 0.8 kcal/mol, barrier 35.9 ± 0.8 kcal/mol

C[S:1][CH:2](C[SiH2]CN)/C(Cl)=C\[NH2:3] → C[SH:1].NC[SiH2]C/[CH:2]=C(/Cl)C=[NH:3] (loss of methanethiol): broken S1–C2, N3–H4; formed S1–H4; ΔE 19.7 ± 0.8 kcal/mol, barrier 41.9 ± 0.8 kcal/mol

CSC(C[SiH2]C[NH2:1])/[C:2](Cl)=[CH:3]\N → CS[C@@H]1C[SiH2]C[NH:1][C@H:3](N)[C@@H:2]1Cl (rearrangement): broken N1–H4; formed N1–C3, C2–H4; ΔE -8.5 ± 0.8 kcal/mol, barrier 48.9 ± 0.8 kcal/mol

NC[SiH2]C[CH:3](/C(Cl)=[CH:4]\N)[S:2][CH3:1] → NC[SiH2]C/[CH:3]=C(/Cl)[CH2:4]N.[CH2:1]=[S:2] (fragmentation): broken C1–H5, S2–C3; formed C4–H5; ΔE 31.9 ± 0.8 kcal/mol, barrier 52.0 ± 0.8 kcal/mol

CSC(C[SiH2]CN)/[C:1](Cl)=C\[NH2:2] → CS[C@H](C[SiH2]CN)[C@@H:1](Cl)C=[NH:2] ([1,3] hydrogen shift): broken N2–H3; formed C1–H3; ΔE 2.3 ± 0.8 kcal/mol, barrier 68.5 ± 0.8 kcal/mol